Reactions found by calculation (gas phase, no zero-point energy; reactants and products apart; closed-shell steps only)

reactant: C/C=C/[C:1]#C/N=[CH:2]\C[CH3:3]
product: C/C=C/[CH:1]=C=N[CH:2]1C[CH2:3]1
bonds: broken C3–H4; formed C1–H4, C2–C3
barrier: 2.97 ± 0.09 eV
reaction energy: 0.01 ± 0.03 eV

reactant: CC1=C(CO)[C:2](=[OH+:3])[BH2-:1][PH:4]C1
product: CC1=C(CO)[C:2]([BH2-:1][OH2+:3])=[P:4]C1
bonds: broken B1–P4, C2–O3, P4–H5; formed B1–O3, C2–P4, O3–H5
barrier: 1.97 ± 0.03 eV
reaction energy: -0.73 ± 0.03 eV

reactant: [OH+]=C1[BH2-]PCC([CH3:1])=C1[CH2:2][OH:3]
product: [OH+]=C1[BH2-]PCC(=[CH2:1])C1=[CH2:2].[OH2:3]
bonds: broken C1–H4, C2–O3; formed O3–H4
barrier: 2.03 ± 0.03 eV
reaction energy: 0.89 ± 0.03 eV

reactant: CNC(=[CH2:1])[C:2](C)(C)[O:3][CH2:4]C
product: CNC([CH3:1])=[C:2](C)C.C[CH:4]=[O:3]
bonds: broken C2–O3, C4–H5; formed C1–H5
barrier: 2.29 ± 0.03 eV
reaction energy: 0.48 ± 0.03 eV

reactant: CCOC(C)(C)C(=[CH2:1])[NH:2]C
product: CCOC(C)(C)/C([CH3:1])=[N:2]\C
bonds: broken N2–H3; formed C1–H3
barrier: 2.92 ± 0.03 eV
reaction energy: 0.13 ± 0.03 eV

reactant: C=C(NC)C(C)(C)[O:1][CH2:2][CH3:3]
product: C=C(NC)C(C)(C)[OH:1].[CH2:2]=[CH2:3]
bonds: broken O1–C2, C3–H4; formed O1–H4
barrier: 3.09 ± 0.03 eV
reaction energy: 0.81 ± 0.03 eV

reactant: CC[O:5][C:3](C)(C(=[CH2:1])[NH:2]C)[CH3:4]
product: C/[N:2]=C(\[CH3:1])[C:3](C)=[CH2:4].CC[OH:5]
bonds: broken N2–H6, C3–O5, C4–H7; formed C1–H7, O5–H6
barrier: 3.17 ± 0.03 eV
reaction energy: 0.65 ± 0.03 eV

reactant: N[C:3](COP(O)(=[O:1])[OH:2])=[O:4]
product: N[C:3]1([OH:4])COP(O)(=[O:2])[O:1]1
bonds: broken O2–H5; formed O1–C3, O4–H5
barrier: 1.13 ± 0.03 eV
reaction energy: 0.66 ± 0.03 eV

reactant: OP(OCC([NH2:3])=[O:4])(=[O:1])[OH:2]
product: OP(OCC(=[NH:3])[OH:4])([OH:1])=[O:2]
bonds: broken O2–H5, N3–H6; formed O1–H6, O4–H5
barrier: 1.52 ± 0.03 eV
reaction energy: 0.58 ± 0.03 eV

reactant: NC([CH2:1]OP(O)(=[O:2])[OH:3])=[O:4]
product: N/C(=[CH:1]/OP(O)([OH:2])=[O:3])[OH:4]
bonds: broken C1–H5, O3–H6; formed O2–H5, O4–H6
barrier: 1.71 ± 0.03 eV
reaction energy: 1.05 ± 0.03 eV

reactant: CC/[C:1](C)=C\[CH2:2][CH:3](C)[CH3:4]
product: CC[CH:1](C)C=[CH2:2].C[CH:3]=[CH2:4]
bonds: broken C2–C3, C4–H5; formed C1–H5
barrier: 2.72 ± 0.02 eV
reaction energy: 1.17 ± 0.02 eV

reactant: CC(C)C/[CH:3]=[C:2](/C)[CH2:1]C
product: CC(C)C[C@@H:3]1[C@H:1](C)[C@@H:2]1C
bonds: broken C1–H4; formed C1–C3, C2–H4
barrier: 3.35 ± 0.09 eV
reaction energy: 0.40 ± 0.02 eV

reactant: CC(C)C/C=[C:3](/C)[CH2:2][CH3:1]
product: CC(C)C/C=[CH:3]/C.[CH2:1]=[CH2:2]
bonds: broken C1–H4, C2–C3; formed C3–H4
barrier: 3.60 ± 0.09 eV
reaction energy: 1.17 ± 0.02 eV

reactant: CCOP(=O)(O)[OH:1].C[BH2:2]
product: CCOP(=O)(O)[O:1][BH:2]C.[H:3][H:4]
bonds: broken O1–H3, B2–H4; formed O1–B2, H3–H4
barrier: 0.59 ± 0.03 eV
reaction energy: -1.24 ± 0.03 eV

reactant: COC[C:1](S)=[S:2].S=C=C=[C:4]=C[NH2:3]
product: COC[C:1](S)([SH:2])[C:4](=C=C=S)C=[NH:3]
bonds: broken N3–H5; formed C1–C4, S2–H5
barrier: 0.69 ± 0.09 eV
reaction energy: -0.98 ± 0.04 eV

reactant: C(=[CH2:3])[OH:4].CO[P:1](O)(O)=[O:2]
product: CO[P:1](O)(O)([OH:2])[CH2:3]C=[O:4]
bonds: broken O4–H5; formed P1–C3, O2–H5
barrier: 1.17 ± 0.03 eV
reaction energy: 0.71 ± 0.03 eV

reactant: C=C[OH:3].CO[P:1](O)(O)=[O:2]
product: C=C[O:3][P:1](O)(O)(OC)[OH:2]
bonds: broken O3–H4; formed P1–O3, O2–H4
barrier: 1.22 ± 0.03 eV
reaction energy: 0.22 ± 0.03 eV

reactant: COP(O)(=[O:1])[OH:2].O[CH:4]=[CH2:3]
product: COP(O)([O:1][CH2:3][CH2:4]O)=[O:2]
bonds: broken O2–H5; formed O1–C3, H5–C4
barrier: 1.65 ± 0.03 eV
reaction energy: -0.62 ± 0.03 eV

reactant: C(=[CH2:3])[OH:4].CO[P:1](O)(O)=[O:2]
product: CO[PH:1](O)(O)[O:2][CH2:3]C=[O:4]
bonds: broken O4–H5; formed P1–H5, O2–C3
barrier: 4.17 ± 0.04 eV
reaction energy: 1.54 ± 0.03 eV